Calculated reactions (gas phase, electronic energies; from a machine-learned potential, ±0.03 eV)

{"reactant": "C=CC1CC(=O)C(=S)N1", "reactions_ev": [{"product": "C=CC1CC(=O)C(S)=N1", "barrier": 1.8, "type": "[1,3] hydrogen shift"}, {"product": "C=CC1C=C(O)C(=S)N1", "barrier": 3.33, "type": "[1,3] hydrogen shift"}, {"product": "C=CC1C=C([O-])C(=S)[NH2+]1", "barrier": 3.38, "type": "hydrogen shift"}, {"product": "C=CC(=N)CC(=O)C=S", "barrier": 3.4}, {"product": "C=CC(=C)NC(=S)C=O", "barrier": 3.41}, {"product": "C=C.O=C1CC=NC1=S", "barrier": 4.45, "type": "loss of ethylene"}]}